Calculated reactions, lowest barriers found (gas phase, electronic energies)

Reactions of CN1C/C1=C/C(F)=C=O

| product | barrier (kcal/mol) | reaction energy (kcal/mol) | kind |
|---|---|---|---|
| C=C1C=C(F)C(=O)N1C | 31.1 ± 0.6 | -76.6 ± 0.6 | [1,5] shift of a group |
| C=[N+]1C/C1=C/C(F)=C/[O-] | 45.2 ± 2.1 | 8.9 ± 0.6 | [1,6] hydrogen shift |
| CN1C=C1C1C(O)=C1F | 85.1 ± 0.7 | 65.9 ± 0.6 |  |